Isomers by computed energy, kcal/mol (gas phase, no zero-point energy; best shapes found; from a machine-learned potential, ±0.3 kcal/mol)

isomer,energy
C#C/C(C=O)=C\C,0.0
C=C=C=C(C)C=O,6.4
C#CC1=C(C)C1O,37.6
C=C=C1C(=C)C1O,42.0